Lowest calculated barriers found (gas phase, no zero-point energy; closed-shell steps only)

reaction, barrier, reaction energy (kcal/mol)
C=C1S[C@@]2(CBr)CC[C@@H]1C2>>CC(=S)C1CC=C(CBr)C1,69.2 ± 0.7,11.3 ± 0.7
C=C1S[C@@]2(CBr)CC[C@@H]1C2>>C=C(S)C1CC/C(=C/Br)C1,70.8 ± 2.1,18.4 ± 0.7
C=C1S[C@@]2(CBr)CC[C@@H]1C2>>CC(=S)C1C=C(CBr)CC1,72.7 ± 2.1,11.3 ± 0.7
C=C1S[C@@]2(CBr)CC[C@@H]1C2>>C=CSC1(CBr)C=CCC1,94.8 ± 2.1,20.6 ± 0.7
C=C1S[C@@]2(CBr)CC[C@@H]1C2>>C[C@]12S[C@]3(CBr)C[C@H]1C[C@@H]32,111.8 ± 0.8,27.2 ± 0.7